Substituent effects on [R]NC(=O)N[SiH3] ([1,3] hydrogen shift), calculated (gas phase, no zero-point energy; closed-shell steps only; lowest routes found; from a machine-learned potential)

R = cyano: N#CNC(=O)N[SiH3] → N#CN/C(O)=N\[SiH3]

| R | barrier (eV) | reaction energy (eV) |
|---|---|---|
| H | 1.92 ± 0.02 | 0.61 ± 0.02 |
| silyl | 1.94 ± 0.02 | 0.65 ± 0.02 |
| 4-fluorophenyl | 1.99 ± 0.04 | 0.69 ± 0.04 |
| cyano | 2.02 ± 0.02 | 0.60 ± 0.02 |
| nitro | 2.03 ± 0.02 | 0.55 ± 0.02 |